Calculated reaction path (gas phase, electronic energies; ±0.7 kcal/mol)

CC1=C2C[C@H](C)[C@H](C1)N(C)O2 → C[C@H]1CC(=O)[C@@]2(C)C[C@@H]1N2C ([1,3] shift of a group)

26
reactant, positions in Å
C 2.843 0.509 0.514
C 1.595 0.786 -0.263
C 1.065 -0.173 -1.101
C -0.246 0.090 -1.766
C -1.296 -0.024 -0.621
C -2.446 0.961 -0.759
C -0.474 0.148 0.654
C 0.435 1.425 0.472
N 0.410 -1.048 0.875
C -0.312 -2.252 1.233
O 1.052 -1.422 -0.482
H 3.456 1.412 0.558
H 2.613 0.209 1.536
H 3.426 -0.280 0.044
H -0.445 -0.637 -2.552
H -0.255 1.086 -2.211
H -1.705 -1.033 -0.635
H -2.094 1.992 -0.757
H -2.972 0.797 -1.700
H -3.165 0.849 0.052
H -1.086 0.211 1.555
H 0.770 1.839 1.421
H -0.122 2.197 -0.058
H -0.708 -2.113 2.238
H 0.402 -3.072 1.252
H -1.126 -2.512 0.551

26
transition state, 3 kcal/mol above the reactant
C 2.888 0.511 0.433
C 1.618 0.777 -0.304
C 1.055 -0.216 -1.102
C -0.275 0.047 -1.744
C -1.300 -0.023 -0.572
C -2.428 0.987 -0.716
C -0.463 0.162 0.699
C 0.486 1.407 0.464
N 0.339 -1.028 1.042
C -0.392 -2.257 1.224
O 1.155 -1.414 -0.540
H 3.400 1.453 0.644
H 2.682 0.017 1.386
H 3.552 -0.127 -0.145
H -0.498 -0.698 -2.506
H -0.289 1.032 -2.211
H -1.740 -1.018 -0.563
H -2.054 2.011 -0.732
H -2.965 0.822 -1.649
H -3.143 0.902 0.104
H -1.072 0.345 1.588
H 0.849 1.824 1.402
H -0.080 2.179 -0.056
H -0.950 -2.180 2.161
H 0.330 -3.062 1.322
H -1.088 -2.508 0.419

26
product, -88 kcal/mol relative to the reactant
C 2.695 -0.043 0.741
C 1.254 0.078 0.335
C 0.976 -0.362 -1.094
C -0.439 -0.089 -1.582
C -1.469 0.118 -0.457
C -2.480 1.202 -0.804
C -0.738 0.432 0.844
C 0.456 1.375 0.599
N 0.258 -0.605 1.209
C -0.022 -2.015 1.023
O 1.800 -0.911 -1.791
H 3.322 0.601 0.127
H 2.800 0.239 1.787
H 3.048 -1.064 0.607
H -0.719 -0.890 -2.266
H -0.368 0.821 -2.186
H -2.015 -0.817 -0.308
H -1.987 2.170 -0.916
H -2.985 0.975 -1.742
H -3.237 1.296 -0.026
H -1.438 0.677 1.644
H 0.794 1.850 1.516
H 0.380 2.103 -0.206
H -0.814 -2.310 1.712
H 0.872 -2.582 1.275
H -0.328 -2.302 0.008

Changing bonds at start, saddle and product (Å; atoms numbered as listed): N9–O11 1.55, 1.82, 3.39; C2–N9 2.46, 2.59, 1.49


[BH3-][O+]1CC1CC(C)=O → BOCCCC(C)=O

19
reactant, positions in Å
C -0.838 1.884 -0.155
O -1.102 0.473 0.061
C 0.183 0.892 -0.489
C 1.355 0.615 0.403
C 1.786 -0.841 0.258
C 1.054 -1.851 1.093
O 2.657 -1.137 -0.527
H -0.760 2.437 0.770
H -1.439 2.304 -0.947
H 0.274 0.612 -1.531
H 1.084 0.847 1.433
H 2.187 1.244 0.091
H -0.018 -1.776 0.905
H 1.213 -1.635 2.151
H 1.408 -2.850 0.861
B -2.155 -0.244 -0.986
H -3.222 0.008 -0.499
H -1.812 -1.395 -0.947
H -1.931 0.315 -2.035

19
transition state, 37 kcal/mol above the reactant
C -0.685 2.011 -0.308
O -1.476 0.975 0.236
C 0.335 1.014 -0.630
C 1.205 0.470 0.418
C 1.409 -1.042 0.232
C 0.658 -1.924 1.179
O 2.136 -1.435 -0.646
H -0.400 2.729 0.458
H -1.139 2.488 -1.176
H 0.554 0.734 -1.651
H 0.835 0.734 1.405
H 2.185 0.931 0.239
H -0.398 -1.650 1.163
H 1.030 -1.761 2.193
H 0.785 -2.963 0.898
B -1.765 -0.141 -0.840
H -2.480 -0.956 -0.323
H -0.678 -0.696 -1.096
H -2.186 0.388 -1.843

19
product, -59 kcal/mol relative to the reactant
C -0.794 1.614 -0.549
O -1.757 1.231 0.434
C 0.206 0.499 -0.761
C 0.996 0.177 0.508
C 1.962 -0.953 0.232
C 1.487 -2.348 0.543
O 3.057 -0.738 -0.239
H -0.295 2.506 -0.172
H -1.304 1.858 -1.482
H 0.899 0.798 -1.550
H 0.310 -0.087 1.311
H 1.573 1.052 0.806
H 0.463 -2.495 0.200
H 1.482 -2.478 1.627
H 2.148 -3.082 0.093
B -3.031 0.983 0.096
H -3.767 0.656 0.970
H -0.328 -0.388 -1.115
H -3.379 1.097 -1.044

Changing bonds at start, saddle and product (Å; atoms numbered as listed): O2–C3 1.46, 2.01, 2.41; B16–H18 1.20, 1.25, 3.26; C3–H18 3.07, 2.04, 1.09